Ring closure (ring of 5), calculated reaction energy (gas phase, no zero-point energy; closed-shell steps only)

reaction energy in kcal/mol
CC(=C=S)C1=C(N)CSPO1 | CC1=C([S-])[NH2+]C2=C1OPSC2 | -3 ± 1
[CH3][Mg-]([Cl])[N]([N+]#N)C(=O)CCN | [CH3][Mg-]([Cl])[n+]1nnoc1CCN | +4 ± 1
O=C=C/C=C\F | FC1C=C[C]O1 | +40 ± 1
C#CN1C(=C)C=C1C | CC1=[N+]2[C-]=CCC2=C1 | +45 ± 1
C=C=N/C=C\C | CC1[CH-][N+]#CC1 | +42 ± 2